Isomers, calculated energies in kcal/mol (gas phase, no zero-point energy; best shapes found; machine-learned potential, ±0.4 kcal/mol)

N=C1CC=NC1 < C=NCCC#N < CN1CC1C#N < C=NCC=C=N < C=C=NCN=C
0.0, 3.2, 19.9, 31.1, 33.9

CC/C=N/C < C/C=C\NC < C/C=C/NC < CNC1CC1 < CC1CN1C < [CH2-]/[NH+]=C/CC
0.0, 4.7, 5.0, 15.1, 16.5, 36.3